Calculated reactions, lowest barriers found (gas phase, no zero-point energy; products apart; machine-learned potential, ±0.03 eV)

# C=C(O)C(=C)NCCBr
- OC1=C(NCCBr)CC1: activation energy 2.06 eV, ΔE = 0.46 eV  (ring closure (ring of 4))
- C=C(O)C(C)=N.C=CBr: activation energy 2.51 eV, ΔE = 0.57 eV